Isomers by computed energy, kcal/mol (gas phase, electronic energies; best shapes found; from a machine-learned potential)

isomer,energy
CC[C@@H]1PO[C@@H](C)S1,0.0
CCC(P)SC(C)=O,9.3 ± 0.6
CC[C@@H]1P[C@@](C)(O)S1,19.6 ± 0.6
C=C(O)SC(P)CC,30.1 ± 0.6

isomer,energy
CC(C)[C@@]1(C)S[C@H]1Cl,0.0
C/C(=C/S)C(C)(C)Cl,3.3 ± 0.6
CC(C)=C(C)C(S)Cl,4.6 ± 0.6

isomer,energy
CC1(C)[C@@H]2C(=O)C[C@@H]21,0.0
C=CC(C)(C)C#CO,28.3 ± 0.3
CC1(C)C2=C(O)CC21,50.4 ± 0.3
CC1(C)C(O)=C2CC21,50.9 ± 0.3

isomer,energy
C[C@@]1(N)C[C@H](O)CC1=S,0.0
CC(C)(N)C(=S)CC=O,13.2 ± 0.6
N[C@]12C[C@H](O)C[C@@]1(S)C2,15.2 ± 0.6
C=C(S)C(C)(N)CC=O,18.1 ± 0.6

isomer,energy
CC(=O)CCN(C)N,0.0
COC1(C)CCN1N,18.6 ± 0.6
COC1(C)C[CH-]N1[NH3+],92.2 ± 0.6

isomer,energy
CC#CC(=O)C(C)CNC=O,0.0
CC#CC(=O)C(C)C/N=C/O,13.4 ± 0.8
CC1=C=C(O)C(C)CN=C1O,15.5 ± 0.8
CC=C=C1OC1(C)C/N=C/O,45.2 ± 0.8

isomer,energy
C[C@@H]1O[C@H](Br)C=C1CF,0.0
C[C@@H]1O[C@@H](Br)C=C1CF,0.2 ± 0.6
C=C1[C@@H](C)OC[C@]1(F)Br,6.0 ± 0.6
CC1OCC(Br)=C1CF,6.1 ± 0.6
C/C=C(/CF)C(Br)C=O,7.1 ± 0.6
C=C/C(CF)=C(/Br)CO,18.4 ± 0.6
C[C@@]12OC[C@]1(Br)[C@H]2CF,35.9 ± 0.6

isomer,energy
C=CC(C)N[SiH2]O,0.0
C=CC(NC)O[SiH3],38.7 ± 0.5
C=CC(C)NO[SiH3],68.1 ± 0.5
CC1CCN1O[SiH3],69.2 ± 0.5
C[C@@H]1[C@H](C)N1O[SiH3],73.4 ± 0.5

isomer,energy
N=C1O[Si@@H](O)O[C@H]1N,0.0
N=CC(=N)O[SiH](O)O,0.2 ± 0.6
N#CC(N)O[SiH](O)O,2.2 ± 0.6

isomer,energy
C#CC1=C(C(=O)Cl)OC1,0.0
O=C=C1OCC1=C=CCl,24.5 ± 0.7
C#CC1(Cl)COC1=C=O,27.9 ± 0.6
ClC1=C=COC#COC1,65.4 ± 0.7